Loss of acetylene, calculated (electronic energies, gas phase; products apart; closed-shell steps only; machine-learned potential, ±0.6 kcal/mol)

(barrier, reaction energy; kcal/mol)
C#CC(N)(O)O → C#C.NC(=O)O: 47, -12
BNC(C)(C=C)C=S → BN/C(C)=C\S.C#C: 54, 31
C=CC(C)/C(C)=C(\Cl)[SiH2]N → C#C.C/C=C(\C)C(Cl)[SiH2]N: 72, 39
C#CS/C(C)=C(/C)F → C#C.C=C(F)C(C)=S: 72, 21
C=CN(CCl)C(=C)[SiH3] → C#C.C/C([SiH3])=N/CCl: 73, 39
C=CN(CCl)C(=C)[SiH3] → C#C.C/C([SiH3])=N\CCl: 81, 41
C=CCc1ccc(C2CC2)s1 → C#C.C=C1CC=C(C2CC2)S1: 82, 57